Loss of hydrogen cyanide, calculated reaction energy and barrier (gas phase, no zero-point energy; products apart; closed-shell steps only; ±0.6 kcal/mol)

reaction energy, barrier in kcal/mol
C=NOCC(=O)CC>>C#N.CCC(=O)CO  -29  57
C=NN(N)C(=C)C>>C#N.CC(C)=NN  -20  32
C=CC(=C=CC)C#N>>C#N.C=CC#CC=C  29  72
CC(O)/C(Cl)=C/CC=N>>C#N.C/C=C(\Cl)C(C)O  8  96
C=NO/C(Br)=C(/C)CCN>>C#N.CC(CCN)C(=O)Br  -46  16
OCC(Br)P12=NC1O2>>C#N.O=PC(Br)CO  9  39
CC(O)/C(Cl)=C/CC=N>>C#N.C=C[C@H](Cl)[C@@H](C)O  9  46
C=NC(/N=C/OP)(OC)ON>>C#N.CO/C(=N\COP)ON  6  53